Easiest reactions found, calculated (gas phase, electronic energies; relative to separate molecules; ±4 kJ/mol)

reactant: C=C/C=C/OC.N#CCc1cccs1
product: CO[C@H]1C=CC[C@@H]2SC(CC#N)=C[C@H]12
barrier: 132 kJ/mol
reaction energy: -81 kJ/mol

reactant: C=C/C=C/OC.N#CCc1cccs1
product: CO/C=C/[C@H](C)[C@@H]1C=CS/C1=C/C#N
barrier: 143 kJ/mol
reaction energy: -37 kJ/mol